Loss of hydrogen fluoride, calculated (electronic energies, gas phase; products apart; closed-shell steps only; ±0.7 kcal/mol)

reaction energy in kcal/mol
- COC(C)(F)C(C)C → COC(C)=C(C)C.F: 22.2
- C=C(C)NC(=O)NC(F)F → C=C(C)NC(=O)/N=C/F.F: 16.9
- C=N[C@](F)([C@@H](C)F)[C@@H](F)OC → C=N/C(=C(/C)F)C(F)OC.F: 17.1
- C=C(C)C(F)(CC)CO → C=C(C)/C(=C\C)CO.F: 15.4
- CC(F)C#CCCO → C=CC#CCCO.F: 11.5
- C=NC/C(CF)=N/C(N)SC → C=NC/C(C)=N/C(=N)SC.F: -8.3